Dissociation, calculated (electronic energies, gas phase; closed-shell steps only; machine-learned potential)

barrier in kJ/mol
CN=C=C([O-])[N+]#CC=N → CN=C=C=O.N#CC=N: 18 ± 9
CNCC(C)(S)NO → CNCC(C)=[SH+].[NH-]O: 254 ± 9
CSC(C)([OH2+])C(C)(C)O → C/[S+]=C(/C)C(C)(C)O.O: 34 ± 3
CNON(C)/C(Cl)=C\SC → C/N=C(Cl)/C=[S+]/C.CN[O-]: 39 ± 3
C=C(C)C(N)(Cl)NN → C=C(C)/C(N)=[NH+]/N.[Cl-]: 6 ± 2
NCCC=[NH2+] → C=CN.C=[NH2+]: 117 ± 1